Computed reactions and their energies (gas phase, no zero-point energy; from a machine-learned potential, ±0.6 kcal/mol)

B/C=N\[C@@H]1CC[C@H]1C

| product | reaction energy (kcal/mol) | kind |
|---|---|---|
| CC1C=[N+]=C[BH2-]CC1 | -5.2 | [1,4] shift of a group |
| BC/N=C/CCC=C | -5.2 |  |